Easiest reactions found, calculated (gas phase, no zero-point energy; relative to separate molecules; products apart, ions in contact; closed-shell steps only; machine-learned potential)

CCc1cccc(CC(=O)O)c1
* C=C1C=C(CC)C=CC1.O=C=O, barrier 53.8 ± 0.5 kcal/mol, ΔE = 25.5 ± 0.5 kcal/mol
* CCc1cccc(C)c1.O=C=O, barrier 74.6 ± 0.5 kcal/mol, ΔE = -5.9 ± 0.5 kcal/mol
* CCC1=CC=C/C(=C\C(=O)O)C1, barrier 88.5 ± 0.5 kcal/mol, ΔE = 26.4 ± 0.5 kcal/mol

* * *

C=C(C)/C=N\C(C)=O
* CC1=CN=C(C)OC1, barrier 27.8 ± 0.6 kcal/mol, ΔE = -3.5 ± 0.6 kcal/mol
* CC/C(C)=C\N=C=O, barrier 59.1 ± 0.6 kcal/mol, ΔE = -11.8 ± 0.6 kcal/mol
* C=C(C)/C=[NH+]\C(=C)[O-], barrier 67.0 ± 0.6 kcal/mol, ΔE = 37.3 ± 0.6 kcal/mol
* C=C1CN=C(C)OC1, barrier 83.0 ± 0.6 kcal/mol, ΔE = 1.7 ± 0.6 kcal/mol

* * *

C=CNC(C)(N)SC=S
* C=CNC(C)=[NH2+].S=C[S-], barrier 14.0 ± 0.6 kcal/mol, ΔE = -2.5 ± 0.6 kcal/mol
* CC(=N)SC=S.CC=N, barrier 44.0 ± 0.6 kcal/mol, ΔE = 9.4 ± 0.6 kcal/mol

* * *

NC[C@@]12N[C@@H]1O2.Nc1[nH]ncc1O
* NC1=C([O-])CN=[NH+]1.NC[C@@]12N[C@@H]1O2, barrier 35.8 ± 0.9 kcal/mol, ΔE = 22.9 ± 1.0 kcal/mol

* * *

CC(=O)CC(=O)/N=C/N(C)C
* C/C([O-])=C\C(=O)NC=[N+](C)C, barrier 56.9 ± 0.8 kcal/mol, ΔE = 20.3 ± 0.8 kcal/mol
* CC(=O)/C=C(O)\N=C\N(C)C, barrier 57.7 ± 0.8 kcal/mol, ΔE = 9.0 ± 0.8 kcal/mol
* CN(C)C/N=C1/CC(=O)CO1, barrier 108.8 ± 0.8 kcal/mol, ΔE = 22.7 ± 0.8 kcal/mol

* * *

C=NC(=O)CCC(C)=O
* CC12CCC(=NCO1)O2, barrier 51.3 ± 0.6 kcal/mol, ΔE = 27.6 ± 0.6 kcal/mol
* C=NC1(O)CC=C(C)O1, barrier 52.0 ± 0.6 kcal/mol, ΔE = 11.9 ± 0.6 kcal/mol
* C=NC(=O)CCC(=C)O, barrier 71.5 ± 0.6 kcal/mol, ΔE = 12.2 ± 0.6 kcal/mol
* C=NC(=O)C/C=C(/C)O, barrier 73.3 ± 0.6 kcal/mol, ΔE = 9.7 ± 0.6 kcal/mol
* C/N=C1/OC1CC(C)=O, barrier 73.7 ± 0.7 kcal/mol, ΔE = 34.0 ± 0.6 kcal/mol
* C#N.CC(=O)CCC=O, barrier 78.9 ± 0.6 kcal/mol, ΔE = 14.3 ± 0.6 kcal/mol

* * *

Cl.NC(=O)c1ccccc1
* NC(O)(Cl)c1ccccc1, barrier 15.1 ± 0.7 kcal/mol, ΔE = 7.4 ± 0.7 kcal/mol
* NC(=O)C1=CC=CCC1Cl, barrier 43.4 ± 0.7 kcal/mol, ΔE = 13.5 ± 0.7 kcal/mol
* NC(=O)C1(Cl)C=CCC=C1, barrier 43.8 ± 0.8 kcal/mol, ΔE = 19.3 ± 0.7 kcal/mol
* NC(=O)C1(Cl)C=CC=CC1, barrier 45.5 ± 0.8 kcal/mol, ΔE = 17.3 ± 0.7 kcal/mol
* NC(=O)[C@H]1C=C[C@H](Cl)C=C1, barrier 48.7 ± 0.8 kcal/mol, ΔE = 18.6 ± 0.7 kcal/mol
* NC(=O)C1=CC=CC(Cl)C1, barrier 49.6 ± 0.7 kcal/mol, ΔE = 14.8 ± 0.7 kcal/mol
* NC(=O)C1=CC(Cl)CC=C1, barrier 50.0 ± 0.8 kcal/mol, ΔE = 15.7 ± 0.7 kcal/mol
* NC(=O)C1=CCC(Cl)C=C1, barrier 50.8 ± 0.7 kcal/mol, ΔE = 15.7 ± 0.7 kcal/mol
* NC(=O)[C@@H]1C=CC=C[C@H]1Cl, barrier 52.6 ± 0.7 kcal/mol, ΔE = 17.1 ± 0.7 kcal/mol

* * *

CC/C(OCS)=C(/C)Br
* C=S.CCC(=O)C(C)Br, barrier 32.8 ± 0.6 kcal/mol, ΔE = 4.5 ± 0.6 kcal/mol
* C=S.CC/C(O)=C(/C)Br, barrier 43.6 ± 0.6 kcal/mol, ΔE = 16.7 ± 0.6 kcal/mol
* C=[SH+].CC/C([O-])=C(/C)Br, barrier 53.3 ± 2.1 kcal/mol, ΔE = 49.4 ± 2.1 kcal/mol
* CCC(=O)C(C)(Br)CS, barrier 68.7 ± 2.1 kcal/mol, ΔE = -25.1 ± 0.6 kcal/mol
* Br.C=C=C(CC)OCS, barrier 72.2 ± 0.6 kcal/mol, ΔE = 33.5 ± 0.6 kcal/mol